Calculated reactions, lowest barriers found (electronic energies, gas phase; relative to separate molecules; products apart, ions in contact; from a machine-learned potential)

product, barrier, reaction energy (kcal/mol)

Start: COC(=C=O)OC(O)O
COC(=O)C=O.O=CO	19.5 ± 0.4	-39.4 ± 0.4  (loss of formic acid)
COC(O)=C=O.O=CO	36.9 ± 0.4	5.7 ± 0.4  (loss of formic acid)
COC(=C=O)OC=O.O	46.5 ± 0.4	2.9 ± 0.4  (loss of water)

* * *

Start: C/C=C(/Cl)C#N.N/N=C1\O[SiH2]1
CCC(Cl)=C=N[SiH]1O/C1=N\N	33.1 ± 0.8	-21.1 ± 0.8  (addition)
C[C@@H](C(Cl)=C=N)[Si@H]1O/C1=N\N	49.6 ± 0.8	-4.8 ± 0.8  (addition)

* * *

Start: O=C(S)CCS.OCCC(O)F
O[C@@H](F)CCO[C@](O)(S)CCS	40.5 ± 0.8	-3.3 ± 0.8  (addition)
OC[C@@H]([C@@H](O)F)[C@](O)(S)CCS	87.4 ± 0.8	-1.6 ± 0.8  (addition)

* * *

Start: C[NH2+]CN
CNC[NH3+]	27.5 ± 0.3	6.8 ± 0.3  ([1,3] hydrogen shift)
CNC=[NH2+].[H][H]	82.1 ± 0.3	11.9 ± 0.3  (loss of hydrogen)
C.NC=[NH2+]	85.4 ± 0.3	-6.3 ± 0.3  (loss of methane)
C=[NH+]CN.[H][H]	89.8 ± 0.3	36.0 ± 0.3  (loss of hydrogen)
C[NH2+][C]N.[H][H]	94.7 ± 0.3	68.8 ± 0.3  (loss of hydrogen)

* * *

Start: C/C(O)=C/C(S)=C/S
CC(=O)/C=C(/S)CS	22.0 ± 0.6	-6.0 ± 0.6  ([1,5] hydrogen shift)
CC(=O)C=C=CS.S	45.9 ± 0.6	28.4 ± 0.6  (loss of hydrogen sulfide)
C[C@@]1(O)C=C(S)[C@@H]1S	50.1 ± 0.6	11.9 ± 0.6  (ring closure (ring of 4))
CC(=O)C/C(S)=C/S	63.0 ± 0.6	-5.7 ± 0.6  ([1,3] hydrogen shift)
C=C(O)/C=C(\S)CS	83.5 ± 0.6	4.5 ± 0.6  ([1,5] hydrogen shift)

* * *

Start: CC([SiH3])SC(Cl)(Cl)N(C)N
CC([SiH3])S.C[N+]([NH-])=C(Cl)Cl	49.8 ± 0.7	37.3 ± 0.7
CC[SiH2]SC(Cl)(Cl)N(C)N	70.0 ± 0.7	-21.4 ± 0.7
C=C[SiH3].CN(N)C(S)(Cl)Cl	71.9 ± 0.7	26.0 ± 0.7